Loss of hydrogen cyanide, calculated barrier and reaction energy (gas phase, electronic energies; products apart; closed-shell steps only; machine-learned potential)

(barrier, reaction energy; kJ/mol)
C=NC(C)(C=N)OCF → C#N.C/C(=C\N)OCF: 186 ± 3, 40 ± 3
C=NC(C)(C=N)OCF → C#N.C/C(=C/N)OCF: 199 ± 3, 16 ± 3
CC(C=N)C(=C=O)CCl → C#N.C/C=C(/C=O)CCl: 219 ± 3, 19 ± 3
CC(C=N)C(=C=O)CCl → C#N.C/C=C(\C=O)CCl: 221 ± 3, 28 ± 3
C=N[C@](CF)(C(=O)Br)[C@@H](C)O → C#N.CC(O)/C(CF)=C(\O)Br: 236 ± 3, 70 ± 3
C/N=C(/C)C(Cl)(C#N)OC → C#N.C=N/C(C)=C(\Cl)OC: 242 ± 3, 93 ± 3
C=NOC(C)(Cl)OCO → C#N.CC(O)(Cl)OCO: 247 ± 3, -124 ± 3
C=C=C1CC=NN1C=C → C#N.C=C1CC=NC1=C: 270 ± 9, -110 ± 3
C=NCO[C@]1(C)C(=O)C[C@H]1C → C#N.CO[C@]1(C)C(=O)C[C@H]1C: 308 ± 9, 19 ± 3
N#CC(=N)C=O → C#N.N#CC=O: 403 ± 2, 56 ± 2